Computed reactions, easiest found (electronic energies, gas phase; reactants and products apart; ±2 kJ/mol)

reactant: CC(=O)CCCCl.CS
product: CSC(C)(O)CCCCl
reaction energy: -39 kJ/mol
barrier: 165 kJ/mol

reactant: CC(=O)CCCCl.CS
product: C.CSC(=O)CCCCl
reaction energy: -39 kJ/mol
barrier: 273 kJ/mol

reactant: CC(=O)CCCCl.CS
product: CCCCl.CSC(C)=O
reaction energy: -28 kJ/mol
barrier: 287 kJ/mol

---

reactant: C[C@H]1NO[C@H](Br)N1
product: Br.CC1N=CON1
reaction energy: 32 kJ/mol
barrier: 52 kJ/mol

reactant: C[C@H]1NO[C@H](Br)N1
product: CC(/N=C/Br)NO
reaction energy: 46 kJ/mol
barrier: 304 kJ/mol

reactant: C[C@H]1NO[C@H](Br)N1
product: C=CNOC(N)Br
reaction energy: 58 kJ/mol
barrier: 328 kJ/mol

---

reactant: O[C@H](F)C1=C[C@H]1Br
product: OC(F)C1(Br)C=C1
reaction energy: -8 kJ/mol
barrier: 125 kJ/mol

reactant: O[C@H](F)C1=C[C@H]1Br
product: Br.OC(F)=C1C=C1
reaction energy: 156 kJ/mol
barrier: 164 kJ/mol

reactant: O[C@H](F)C1=C[C@H]1Br
product: F.O=CC1=CC1Br
reaction energy: 48 kJ/mol
barrier: 204 kJ/mol

reactant: O[C@H](F)C1=C[C@H]1Br
product: F[C@H]1O[C@@]12C[C@H]2Br
reaction energy: 16 kJ/mol
barrier: 307 kJ/mol

---

reactant: C[SiH]1CNC1=O
product: C[SiH]1CN1.[C-]#[O+]
reaction energy: 81 kJ/mol
barrier: 202 kJ/mol

reactant: C[SiH]1CNC1=O
product: C[SiH]1CN=C1O
reaction energy: 48 kJ/mol
barrier: 217 kJ/mol

reactant: C[SiH]1CNC1=O
product: C=N.C[SiH]=C=O
reaction energy: 221 kJ/mol
barrier: 266 kJ/mol

reactant: C[SiH]1CNC1=O
product: C[Si](=C=O)CN
reaction energy: 121 kJ/mol
barrier: 305 kJ/mol

reactant: C[SiH]1CNC1=O
product: C[SiH2]C=N.[C-]#[O+]
reaction energy: 79 kJ/mol
barrier: 317 kJ/mol

reactant: C[SiH]1CNC1=O
product: C[SiH](C=N)C=O
reaction energy: 92 kJ/mol
barrier: 337 kJ/mol

reactant: C[SiH]1CNC1=O
product: C[Si]1=C(O)NC1
reaction energy: 152 kJ/mol
barrier: 355 kJ/mol